Calculated relative energies of isomers, kJ/mol (gas phase, electronic energies; best shapes found; from a machine-learned potential)

O=C1C/C1=N/O < O=NC1=C(O)C1 < O=NC1=CC1O
0, 98 ± 2, 105 ± 2

C=C(C)C(C)C(=O)O[O-] < C=C(C)/C(C)=C(/[O-])OO < CC(=C=O)C(C)(C)O[O-]
0, 3 ± 2, 125 ± 2

C=NC1=CC(=O)C1 < C=C=NCC=C=O < O=C1CC2=NCC12
0, 35 ± 2, 148 ± 2

N[C@@H]1OC[C@@H]([SiH3])C1(N)N < N=CC(N)(N)C([SiH3])CO < CC(N)(N)C1CON[SiH2]1 < NC1(N)CNOCC1[SiH3]
0, 35 ± 3, 83 ± 3, 143 ± 3

C=C1OCC1(CCl)C(C)=N < C#CC(CO)(CCl)C(C)=N < C#C[C@@]1(CCl)CO[C@]1(C)N
0, 32 ± 3, 66 ± 3

O=C/C(O)=C\C[SiH2]Cl < OC1=CO[SiH2]CC1Cl < O=C[C@@]1(O)[SiH2]C[C@@H]1Cl < O=C=C(O)[SiH2]CCCl
0, 19 ± 2, 164 ± 2, 185 ± 2